Calculated reactions, lowest barriers found (gas phase, no zero-point energy; products apart)

reaction, barrier, reaction energy (kJ/mol)
C=C(C)CC(=O)/C=C\O >> C=C(C)C/C(O)=C/C=O  18 ± 2  5 ± 2
O=CCC(=O)C=C(O)O >> O=CC/C(O)=C/C(=O)O  12 ± 2  -32 ± 2
O=CCC(=O)C=C(O)O >> O=C(C=C(O)O)/C=C/O  268 ± 2  11 ± 2
CC(=O)/C=C(\O)c1ccc(C(F)(F)F)cc1 >> C/C(O)=C/C(=O)c1ccc(C(F)(F)F)cc1  13 ± 5  -2 ± 5
O=C(/C=C(\O)Br)CCl >> O=C(Br)/C=C(\O)CCl  4 ± 2  -31 ± 2
O=C(/C=C(\O)Br)CCl >> Br.O=C=CC(=O)CCl  239 ± 2  66 ± 3
O=C(/C=C(\O)Br)CCl >> CCl.O=C=CC(=O)Br  262 ± 2  60 ± 2